Computed reactions, easiest found (gas phase, electronic energies; reactants and products apart)

From C[Si@@H](N)C[C@@H]1NO1
1. C=CNO[SiH](C)N; energy change -122 ± 2 kJ/mol; barrier 130 ± 2 kJ/mol
2. C[Si](N)(O)CC=N; energy change -368 ± 2 kJ/mol; barrier 165 ± 2 kJ/mol
3. C[SiH](N)CC(N)=O; energy change -301 ± 2 kJ/mol; barrier 180 ± 9 kJ/mol
4. C[SiH](N)/C=C\NO; energy change -27 ± 2 kJ/mol; barrier 256 ± 2 kJ/mol

* * *

From CC(C)(CO)SC#N
1. C=C(C)CO.N=C=S; energy change 86 ± 2 kJ/mol; barrier 181 ± 2 kJ/mol
2. CC(C)=CO.N=C=S; energy change 68 ± 2 kJ/mol; barrier 188 ± 2 kJ/mol
3. C=C(C)CO.N#CS; energy change 121 ± 2 kJ/mol; barrier 219 ± 2 kJ/mol
4. CC(C)=CO.N#CS; energy change 103 ± 2 kJ/mol; barrier 227 ± 2 kJ/mol
5. CC1(C)COC(=N)S1; energy change -30 ± 2 kJ/mol; barrier 256 ± 2 kJ/mol
6. C=O.CC(C)SC#N; energy change 90 ± 2 kJ/mol; barrier 409 ± 2 kJ/mol  (loss of formaldehyde)

* * *

From NNC1(/C=C(\O)S)CBON1
1. [NH3+]NC1(/C=C(\O)[S-])CBON1; energy change 94 ± 3 kJ/mol; barrier 165 ± 3 kJ/mol
2. NN/C(=C/C(O)=S)CBON; energy change -34 ± 3 kJ/mol; barrier 181 ± 3 kJ/mol
3. NNC1(CC(O)=S)CBON1; energy change -46 ± 3 kJ/mol; barrier 210 ± 3 kJ/mol  ([1,3] hydrogen shift)
4. NNC1(C=C=O)CBON1.S; energy change 68 ± 3 kJ/mol; barrier 227 ± 3 kJ/mol  (loss of hydrogen sulfide)
5. CBON/C(=C/C(=O)S)NN; energy change -48 ± 3 kJ/mol; barrier 256 ± 3 kJ/mol

* * *

From C/C=C/C=O.CCC(=S)CP
1. CC[C@@]1(CP)OC=C[C@H](C)S1; energy change -86 ± 3 kJ/mol; barrier 54 ± 3 kJ/mol  ([4+2] cycloaddition)
2. C/C=C/C(O)S/C(=C\P)CC; energy change -23 ± 3 kJ/mol; barrier 105 ± 3 kJ/mol  (addition)
3. C=C[C@@H](C=O)[C@](S)(CC)CP; energy change -27 ± 3 kJ/mol; barrier 125 ± 3 kJ/mol  (addition)
4. C=C[C@@H](C=O)[C@@](S)(CC)CP; energy change -32 ± 3 kJ/mol; barrier 142 ± 3 kJ/mol  (addition)
5. CC=C=COC(S)(CC)CP; energy change 84 ± 3 kJ/mol; barrier 166 ± 3 kJ/mol  (addition)
6. C/C=C/COS/C(=C\P)CC; energy change 47 ± 3 kJ/mol; barrier 198 ± 3 kJ/mol  (addition)
7. C[C@H](C(=S)CP)[C@@H](C)CC=O; energy change -77 ± 3 kJ/mol; barrier 305 ± 3 kJ/mol  (addition)

* * *

From C1=C2OC2SN1
1. [O-]c1c[nH+]sc1; energy change -256 ± 2 kJ/mol; barrier 5 ± 2 kJ/mol  (ring opening)

* * *

From CC(C)(S)C=C=NCO
1. C=O.CC(C)(S)CC#N; energy change -42 ± 3 kJ/mol; barrier 110 ± 3 kJ/mol  (loss of formaldehyde)
2. C#CNCO.CC(C)=S; energy change 135 ± 3 kJ/mol; barrier 198 ± 3 kJ/mol
3. C=NC#CC(C)(C)S.O; energy change 108 ± 3 kJ/mol; barrier 281 ± 3 kJ/mol  (loss of water)